Loss of propene: 6 computed examples (electronic energies, gas phase; closed-shell steps only; machine-learned potential, ±0.6 kcal/mol)

barrier in kcal/mol
- CCCOC(=N)C#N → C=CC.N#CC(N)=O: 47.8
- CCCC(C)=C=C(C)CO → C=CC.CC#CC(C)CO: 60.0
- CC(C)C(N)=C=CCl → C=CC.NC#CCCl: 61.3
- C=CCC(C)(Cl)CC → C=C(Cl)CC.C=CC: 63.9
- C#CC(Cl)(OC)C(C)C → C=C=C(Cl)OC.C=CC: 64.6
- C/C=N/COCCC → C/C=N/CO.C=CC: 71.5